Calculated reaction energies (electronic energies, gas phase; products apart; ±0.7 kcal/mol)

**C=C(F)N(N)CC=N**

| product | reaction energy (kcal/mol) |
|---|---|
| C=CNC/C(F)=N/N | -11.8 |
| CC1(F)N=CCN1N | -24.6 |
| N=C1CC(F)N(N)C1 | -23.4 |
| C=C(F)/N=C\C=N.N | -9.8 |

**COC[S+]1CC1Oc1ccccc1**

| product | reaction energy (kcal/mol) |
|---|---|
| COC/[S+]=C/COc1ccccc1 | 11.9 |

**NC/C(N)=C/C(N)(O)ON**

| product | reaction energy (kcal/mol) |
|---|---|
| NC/C(N)=C/C(N)=O.NO | -8.7 |
| N.NC/C(N)=C/C(=O)ON | -11.2 |
| N=C(/C=C(\N)CN)ON.O | 3.9 |
| N=C(O)/C=C(\N)CN.NO | 5.8 |
| N=O.NCC(N)/C=C(\N)O | 35.7 |